Easiest reactions found, calculated (gas phase, no zero-point energy; products apart, ions in contact; closed-shell steps only; machine-learned potential)

C#CC/C(OCOC)=[S+]/C
1. C#CC/C(OC)=[S+]/C.C=O; reaction energy 0.32 ± 0.03 eV, Ea = 2.72 ± 0.03 eV  (loss of formaldehyde)
2. COCOC12CC13CC[S+]32; reaction energy 1.20 ± 0.03 eV, Ea = 3.38 ± 0.03 eV

C/C=C(/CN)C(C)SC
1. C/C=C(\CC)CN.C=S; reaction energy 1.15 ± 0.03 eV, Ea = 1.98 ± 0.03 eV
2. C=CC(=C)C(C)SC.N; reaction energy 0.54 ± 0.03 eV, Ea = 3.22 ± 0.03 eV  (loss of ammonia)
3. C.C=C/C(=C/SC)CN; reaction energy 0.75 ± 0.03 eV, Ea = 3.33 ± 0.09 eV  (loss of methane)
4. CC[C@@]1(CN)C[C@H]1SC; reaction energy 0.26 ± 0.03 eV, Ea = 3.73 ± 0.09 eV
5. C/C=C\C(C)SC.C=N; reaction energy 0.94 ± 0.03 eV, Ea = 4.50 ± 0.03 eV

O[C@H]1[C@@H]2CC[C@H]1NO2
1. N=CCCC(O)C=O; reaction energy -1.09 ± 0.02 eV, Ea = 1.77 ± 0.02 eV
2. NC(C=O)CCC=O; reaction energy -1.27 ± 0.02 eV, Ea = 1.79 ± 0.09 eV
3. N/C(=C\O)CCC=O; reaction energy -1.18 ± 0.02 eV, Ea = 2.94 ± 0.02 eV
4. CC[C@@H]1ON=C[C@H]1O; reaction energy -0.13 ± 0.02 eV, Ea = 3.34 ± 0.09 eV
5. O=CC1CCCNO1; reaction energy 0.09 ± 0.02 eV, Ea = 3.75 ± 0.03 eV

O=NCCNCS
1. O=NCC[NH2+]C[S-]; reaction energy 0.87 ± 0.02 eV, Ea = 1.31 ± 0.02 eV  ([1,3] hydrogen shift)
2. C=NCS.C=NO; reaction energy 0.36 ± 0.02 eV, Ea = 1.42 ± 0.02 eV
3. ONC/C=N/CS; reaction energy -0.35 ± 0.02 eV, Ea = 1.68 ± 0.02 eV
4. [O-]NC/C=[NH+]/CS; reaction energy 1.23 ± 0.09 eV, Ea = 1.86 ± 0.02 eV  ([1,3] hydrogen shift)
5. C=NCCN=O.S; reaction energy 0.74 ± 0.02 eV, Ea = 1.87 ± 0.02 eV  (loss of hydrogen sulfide)
6. CCNCSN=O; reaction energy -0.36 ± 0.02 eV, Ea = 2.16 ± 0.09 eV
7. O/N=C/CNCS; reaction energy -0.64 ± 0.02 eV, Ea = 2.65 ± 0.02 eV  ([1,3] hydrogen shift)

CN=C=C(C)SC
1. C=S.CC#CNC; reaction energy 1.75 ± 0.02 eV, Ea = 2.10 ± 0.02 eV

O=C[C@@H]1NC(=O)[C@@H]1Br
1. O=C/C=[NH+]\C([O-])=C\Br; reaction energy 1.71 ± 0.09 eV, Ea = 1.76 ± 0.02 eV  (ring opening)
2. N=C=O.O=C/C=C\Br; reaction energy 0.26 ± 0.02 eV, Ea = 2.32 ± 0.03 eV  (retro-[2+2] cycloaddition)
3. O=C1[C@H](Br)[C@@H]2[C@@H](O)N12; reaction energy 1.20 ± 0.02 eV, Ea = 2.48 ± 0.03 eV
4. O=C[C@@H]1N=C(O)[C@@H]1Br; reaction energy 0.64 ± 0.02 eV, Ea = 2.82 ± 0.02 eV  ([1,3] hydrogen shift)
5. O=C1N/C(=C/O)C1Br; reaction energy 0.37 ± 0.02 eV, Ea = 3.04 ± 0.02 eV  ([1,3] hydrogen shift)
6. O=C1N=CC1Br.[C-]#[O+].[H][H]; reaction energy 1.97 ± 0.02 eV, Ea = 3.41 ± 0.03 eV
7. O=CC1NC(O)=C1Br; reaction energy 1.19 ± 0.02 eV, Ea = 3.85 ± 0.02 eV  ([1,3] hydrogen shift)

Fc1ccc(/C=C/P)cc1
1. Fc1ccc(C2CP2)cc1; reaction energy -0.05 ± 0.03 eV, Ea = 2.00 ± 0.09 eV

C[Si](C)(C)/C=C/P
1. C[Si](C)(C)C1CP1; reaction energy -0.28 ± 0.02 eV, Ea = 2.13 ± 0.09 eV
2. C[Si](C)(C)CC=P; reaction energy -0.12 ± 0.02 eV, Ea = 2.63 ± 0.02 eV  ([1,3] hydrogen shift)
3. C.C[Si](C)=CC=P; reaction energy 1.75 ± 0.02 eV, Ea = 3.61 ± 0.02 eV  (loss of methane)
4. C=CP.C=[Si](C)C; reaction energy 2.35 ± 0.02 eV, Ea = 3.86 ± 0.02 eV